Isomers by computed energy, kcal/mol (electronic energies, gas phase; best shapes found; machine-learned potential, ±0.8 kcal/mol)

| isomer | energy |
|---|---|
| C[C@@H]1CC[C@@]2(N)CCC=C2C1 | 0.0 |
| C[C@@H]1CC[C@@]23CCC[C@]2(C1)N3 | 9.4 |
| CCC(C)CC1=CCCC1=N | 9.6 |
| CC/C=C1/CC(C)CCC1=N | 10.4 |